Easiest reactions found, calculated (gas phase, electronic energies; products apart; closed-shell steps only; from a machine-learned potential)

reaction, barrier, reaction energy (kJ/mol)
CN(CCl)COO >> C=O.CN(O)CCl  175 ± 9  -38 ± 2
CN(CCl)COO >> CN(CCl)OCO  261 ± 2  -112 ± 2
CN(CCl)COO >> OCN(CO)CCl  280 ± 9  -262 ± 2